Isomers, calculated energies in kJ/mol (electronic energies, gas phase; best shapes found; ±3 kJ/mol)

O[C@@H]1S[C@H]2C[C@]1(O)CO2 < CO[C@@H]1CC(=O)[C@H](O)S1 < O=C[C@@]1(O)CO[C@@H](S)C1
0, 7, 15

C[C@@]1(CF)CC[C@H]1C(=O)S < C[C@@]1(CF)CC[C@H]1C(O)=S < CC1(CF)CC/C1=C(\O)S < C=C(CF)CC/C=C(/O)S
0, 9, 79, 80

ClC1CC=COCC1 < C#CCC(Cl)CCO < C#CC(Cl)CCCO
0, 102, 119

O=CC1=CCCBC1 ≈ O=CC1=CCBCC1 < B1OCC2=CCC1C2 < B1OC=C2CCC1C2 < BC1CC=C(C=O)C1 < BC/C(C=O)=C\C=C
0, 0, 10, 16, 71, 116

NCC(Cl)CCl < NCCC(Cl)Cl < [NH3+]C[C-](Cl)CCl
0, 18, 256

ClCC(Cl)c1ccco1 < ClC/C=C1/C=CC(Cl)O1 < ClC/C(Cl)=C1/C=CCO1 < C=C=CC(=O)C(Cl)CCl < Cl[C@@H]1[C@@H](Cl)C12C=CCO2 < O/C=C\C=C=C(Cl)CCl
0, 43, 58, 122, 143, 154